Lowest calculated barriers found (electronic energies, gas phase; reactants and products apart; closed-shell steps only)

**C/C=C(\C=C=CBr)C(C)=O**

| product | barrier (kJ/mol) | reaction energy (kJ/mol) | kind |
|---|---|---|---|
| CC(=O)C1=C/C(=C/Br)C1C | 164 ± 3 | -26 ± 3 | ring closure (ring of 4) |
| C#CC(Br)/C(=C\C)C(C)=O | 210 ± 9 | 17 ± 3 | [1,3] shift of a group |
| CC(=O)C1=C/C(=C\Br)CC1 | 260 ± 3 | -139 ± 3 |  |

**CPCC(C)C#CN**

| product | barrier (kJ/mol) | reaction energy (kJ/mol) | kind |
|---|---|---|---|
| C[C@@H]1CPC[C@@H]1[C]N | 243 ± 2 | -4 ± 2 |  |
| C=C(C)C#CN.CP | 288 ± 2 | 98 ± 2 |  |
| CP[C@@H]1/C(=C/N)[C@H]1C | 323 ± 9 | -8 ± 2 |  |

**C=C(S)O/C(CC)=C(\C)Cl**

| product | barrier (kJ/mol) | reaction energy (kJ/mol) | kind |
|---|---|---|---|
| C=C=S.CCC(=O)C(C)Cl | 150 ± 3 | 23 ± 3 |  |
| C=C=S.CC/C(O)=C(/C)Cl | 169 ± 3 | 69 ± 3 |  |
| CC/C(OC(C)=S)=C(/C)Cl | 204 ± 3 | -62 ± 3 | [1,3] hydrogen shift |
| CC(=O)S.CC=C=C(C)Cl | 229 ± 3 | 42 ± 3 |  |
| C#CS.CCC(=O)C(C)Cl | 245 ± 3 | 89 ± 3 |  |
| C=C(Cl)C(=O)CC.C=CS | 264 ± 9 | 32 ± 3 |  |
| C=C(S)C(C)(Cl)C(=O)CC | 313 ± 3 | -77 ± 3 | [1,3] shift of a group |

**CCC1=CSCCO1**

| product | barrier (kJ/mol) | reaction energy (kJ/mol) | kind |
|---|---|---|---|
| C=C.CCC(=O)C=S | 205 ± 2 | 122 ± 2 | retro-[4+2] cycloaddition |
| C=CSCC(=O)CC | 294 ± 2 | 11 ± 2 |  |
| C=COC(C=S)CC | 340 ± 2 | 99 ± 2 |  |

**C=C(SC)/C(O)=C1/CS1**

| product | barrier (kJ/mol) | reaction energy (kJ/mol) | kind |
|---|---|---|---|
| C=C1SCC(SC)=C1O | 96 ± 9 | -136 ± 3 | [1,5] shift of a group |
| CSC1=C(O)C2(CS2)C1 | 159 ± 3 | -16 ± 3 | ring closure (ring of 4) |
| C/[S+]=C(C)\C([O-])=C1\CS1 | 183 ± 3 | 102 ± 9 | [1,4] hydrogen shift |

**C1=COPC1.CC(=O)F**

| product | barrier (kJ/mol) | reaction energy (kJ/mol) | kind |
|---|---|---|---|
| CC(F)OP1CC=CO1 | 162 ± 3 | -94 ± 3 | addition |
| CC=O.FP1CC=CO1 | 167 ± 3 | -68 ± 3 |  |
| C[C@@](O)(F)[C@@H]1C=CPO1 | 181 ± 3 | -25 ± 3 | addition |
| C=C(F)OC1CCPO1 | 189 ± 3 | 28 ± 3 | addition |
| C[C@@](O)(F)[C@H]1C=CPO1 | 192 ± 3 | -23 ± 3 | addition |
| C[C@@H](F)O[C@H]1C=CPO1 | 216 ± 3 | 5 ± 3 | addition |
| CC(=O)[C@@H]1OPC[C@@H]1F | 226 ± 3 | -33 ± 3 |  |

**C=C=C(S)C(N)(S)CC**

| product | barrier (kJ/mol) | reaction energy (kJ/mol) | kind |
|---|---|---|---|
| C=C=C(S)C([NH3+])([S-])CC | 130 ± 3 | 67 ± 3 | [1,3] hydrogen shift |
| C=C=C(S)C(=N)CC.S | 155 ± 3 | 49 ± 3 | loss of hydrogen sulfide |
| CC#CS.CCC(N)=S | 167 ± 3 | 16 ± 3 |  |
| C=C=CS.CCC(N)=S | 250 ± 3 | 26 ± 3 |  |

**NCC1(ON)CCC1**

| product | barrier (kJ/mol) | reaction energy (kJ/mol) | kind |
|---|---|---|---|
| C=C.C=C(CN)ON | 299 ± 9 | 102 ± 2 | retro-[2+2] cycloaddition |